Isomers, calculated energies in kcal/mol (electronic energies, gas phase; best shapes found; ±0.6 kcal/mol)

CC1=PCCC1(C)Br < CC1=CCPC1(C)Br < C=C/C(C)=C(/C)PBr
0, 3, 9

CBN(CCCl)N=N < ClCC[N+]1=NNC[BH2-]1 < C[BH2-]N(CCCl)[N+]#N < BN(CCCl)[N+](C)=[N-]
0, 6, 30, 33

CC1=C(Cl)CN(C)C(=O)C1 < C=C(Cl)C(=C)CC(=O)NC < C=NC(=O)CC(C)C(=C)Cl < CC1=C(Cl)C[NH+](C)C([O-])=C1 ≈ C/N=C/C(Cl)=C(/C)CC=O < C=C(Cl)C1(C)C/C(=N/C)O1
0, 16, 27, 33, 33, 36

O=CC1CCC=NN1 < C1C[C@H]2N=N[C@@H]1CO2 < OCC1CC=CN=N1
0, 5, 14